Calculated reactions, lowest barriers found (electronic energies, gas phase; products apart; closed-shell steps only)

From CC[C@@](C)([C@@H](C)F)[C@@H](C)CN

| product | barrier (eV) | reaction energy (eV) | kind |
|---|---|---|---|
| C=C[C@](C)(CC)[C@@H](C)CN.F | 2.71 ± 0.03 | +0.68 ± 0.03 | loss of hydrogen fluoride |
| C=C(C)[C@@](C)(CC)[C@@H](C)F.N | 3.24 ± 0.04 | +0.47 ± 0.03 | loss of ammonia |
| C=CCN.CC[C@@H](C)[C@@H](C)F | 4.70 ± 0.03 | +0.91 ± 0.03 |  |

From CS[C@@](N)(P)O[C@@H](C)N

| product | barrier (eV) | reaction energy (eV) | kind |
|---|---|---|---|
| CC(N)O.CSC(=N)P | 1.86 ± 0.03 | +0.29 ± 0.03 |  |
| CC=N.CSC(N)(O)P | 1.90 ± 0.03 | +0.63 ± 0.03 |  |

From C=C(C)C(=O)N1BO1

| product | barrier (eV) | reaction energy (eV) | kind |
|---|---|---|---|
| C=C(C)C1=NOBO1 | 0.37 ± 0.02 | -2.29 ± 0.02 | [1,3] shift of a group |
| C=C(C)C(=O)NB=O | 0.97 ± 0.09 | -3.58 ± 0.02 |  |
| C=C(C)C(=O)/N=B/O | 1.01 ± 0.09 | -2.65 ± 0.02 |  |
| CC12COBN1C2=O | 1.16 ± 0.09 | -1.90 ± 0.02 |  |

From CCC(=N)CC(N)OC

| product | barrier (eV) | reaction energy (eV) | kind |
|---|---|---|---|
| CCC(=N)CC=N.CO | 2.51 ± 0.03 | +0.81 ± 0.03 | loss of methanol |
| CCC(=N)/C=C/OC.N | 2.80 ± 0.03 | +0.72 ± 0.03 | loss of ammonia |
| CCC(=N)CC=O.CN | 3.29 ± 0.03 | +0.52 ± 0.03 | loss of methylamine |
| CC/C(N)=C\C(N)OC | 3.98 ± 0.03 | +0.19 ± 0.03 | [1,3] hydrogen shift |
| CC.COC(N)CC#N | 4.40 ± 0.03 | +0.26 ± 0.03 | loss of ethane |

From C/C=C(/N)C(N)(S)CCO

| product | barrier (eV) | reaction energy (eV) | kind |
|---|---|---|---|
| C/C=C(/N)C([NH3+])([S-])CCO | 1.50 ± 0.03 | +0.58 ± 0.03 | [1,3] hydrogen shift |

From CC#CC1COC(C)=C=N1

| product | barrier (eV) | reaction energy (eV) | kind |
|---|---|---|---|
| C=O.CC#C/C=N/C#CC | 1.56 ± 0.03 | +0.29 ± 0.03 | retro-[4+2] cycloaddition |
| CC#C/N=C(/C#CC)CO | 3.91 ± 0.09 | -0.65 ± 0.03 |  |

From CC1OC(=O)C(=O)O1

| product | barrier (eV) | reaction energy (eV) | kind |
|---|---|---|---|
| CC=O.O=C=O.[C-]#[O+] | 1.81 ± 0.01 | +0.06 ± 0.01 |  |

From CN[C@@]1(F)CO[C@@H]2C[C@@]21Cl

| product | barrier (eV) | reaction energy (eV) | kind |
|---|---|---|---|
| C=C1[C@H](Cl)OC[C@]1(F)NC | 1.66 ± 0.03 | -0.48 ± 0.03 |  |
| C/N=C1\CO[C@@H]2C[C@]12Cl.F | 1.75 ± 0.03 | +0.63 ± 0.03 | loss of hydrogen fluoride |
| C/N=C(\F)CO[C@@H]1C[C@H]1Cl | 3.68 ± 0.03 | +0.47 ± 0.03 |  |
| CNC(F)(C=O)C1(Cl)CC1 | 4.21 ± 0.09 | -0.02 ± 0.03 |  |

From CC(=C=O)/C(Cl)=C(\C)CF

| product | barrier (eV) | reaction energy (eV) | kind |
|---|---|---|---|
| C=C(C)/C(Cl)=C(/C)C(=O)F | 2.33 ± 0.03 | -0.84 ± 0.03 | [1,5] shift of a group |
| CC(=C\F)/C(Cl)=C(/C)C=O | 2.72 ± 0.03 | -0.20 ± 0.03 | [1,5] hydrogen shift |
| C=C(CF)/C(Cl)=C/C.[C-]#[O+] | 2.92 ± 0.03 | -0.02 ± 0.03 | loss of carbon monoxide |
| CC1=C(Cl)C(CF)CC1=O | 3.08 ± 0.03 | -1.33 ± 0.03 |  |
| C=C(C=O)/C(Cl)=C(\C)CF | 3.09 ± 0.03 | +0.04 ± 0.03 | [1,3] hydrogen shift |
| C/C(CF)=C(/Cl)C1CC1=O | 3.21 ± 0.03 | +0.90 ± 0.03 |  |

From C=C[C@H]1[C@@H](C)[C@@](C)(O)C[C@@H]1F

| product | barrier (eV) | reaction energy (eV) | kind |
|---|---|---|---|
| C=C[C@@H]1C=C[C@](C)(O)[C@@H]1C.F | 2.49 ± 0.03 | +0.58 ± 0.03 | loss of hydrogen fluoride |
| C[C@@H]1O[C@@]2(C)C[C@H](F)[C@@H]1[C@H]2C | 2.55 ± 0.03 | -0.41 ± 0.03 |  |
| C[C@@H]1[C@@H]2CCO[C@@]1(C)C[C@@H]2F | 3.52 ± 0.03 | -0.47 ± 0.03 |  |
| C=C[C@@H](CC)[C@@H](F)CC(C)=O | 3.59 ± 0.03 | +0.22 ± 0.03 |  |
| C.C=C[C@@H]1[C@@H](F)CC(=O)[C@@H]1C | 3.88 ± 0.03 | +0.33 ± 0.03 | loss of methane |

From [SiH3]C1OCNO1

| product | barrier (eV) | reaction energy (eV) | kind |
|---|---|---|---|
| C=N.O=CO[SiH3] | 1.66 ± 0.09 | -2.62 ± 0.02 |  |
| O=COCN[SiH3] | 1.85 ± 0.09 | -3.08 ± 0.02 |  |

From NCOCNN

| product | barrier (eV) | reaction energy (eV) | kind |
|---|---|---|---|
| C=O.NCNN | 2.60 ± 0.02 | +0.75 ± 0.02 | loss of formaldehyde |
| C=NN.NCO | 2.69 ± 0.02 | +0.43 ± 0.02 |  |
| C=N.NNCO | 2.74 ± 0.02 | +0.76 ± 0.02 |  |
| C=N.NNC=O.[H][H] | 3.01 ± 0.02 | +1.20 ± 0.02 |  |
| NCNOCN | 3.86 ± 0.02 | +0.47 ± 0.02 |  |